Computed reactions, easiest found (gas phase, no zero-point energy; reactants and products apart)

reactant: NCC=C=C(N)Cl
product: Cl.N=C=C=CCN
barrier: 143 ± 2 kJ/mol
reaction energy: 80 ± 2 kJ/mol

reactant: NCC=C=C(N)Cl
product: NC#CC(Cl)CN
barrier: 189 ± 2 kJ/mol
reaction energy: 3 ± 2 kJ/mol

reactant: NCC=C=C(N)Cl
product: N/C(Cl)=C/C1CN1
barrier: 207 ± 9 kJ/mol
reaction energy: -20 ± 2 kJ/mol

reactant: NCC=C=C(N)Cl
product: C#CC(N)Cl.C=N
barrier: 229 ± 2 kJ/mol
reaction energy: 103 ± 2 kJ/mol

* * *

reactant: C1=CNOC1.C=CC1=NC1C
product: C[C@H]1N=C1CC[C@H]1C=NOC1
barrier: 91 ± 3 kJ/mol
reaction energy: -167 ± 3 kJ/mol

reactant: C1=CNOC1.C=CC1=NC1C
product: C[C@H]1N=C1[C@@H](C)[C@H]1C=NOC1
barrier: 93 ± 3 kJ/mol
reaction energy: -169 ± 3 kJ/mol

reactant: C1=CNOC1.C=CC1=NC1C
product: C[C@H]1N=C1[C@H](C)[C@H]1C=NOC1
barrier: 100 ± 3 kJ/mol
reaction energy: -170 ± 3 kJ/mol

reactant: C1=CNOC1.C=CC1=NC1C
product: C[C@H]1C2=CC[C@@H]3NOC[C@@H]3N21
barrier: 105 ± 3 kJ/mol
reaction energy: -115 ± 3 kJ/mol

reactant: C1=CNOC1.C=CC1=NC1C
product: C[C@H]1[N-]/C1=C\C[C@@H]1C=[NH+]OC1
barrier: 124 ± 9 kJ/mol
reaction energy: 120 ± 9 kJ/mol

reactant: C1=CNOC1.C=CC1=NC1C
product: C=CC1=C(C)N1C1CCON1
barrier: 159 ± 3 kJ/mol
reaction energy: 21 ± 3 kJ/mol